Isomers, calculated energies in kcal/mol (gas phase, no zero-point energy; best shapes found; ±0.6 kcal/mol)

isomer,energy
CN1CSCC1CCCO,0
CN1CSCC(CCO)C1,1
CSCN(C)/C=C\CCO,18

---

isomer,energy
CC1CC(O)[S+](N[O-])O1,0
CC1CC(O)S[NH+]([O-])O1,9
C[C@@H]1C[C@H](O)SNOO1,27
CC(CC=O)OONS,32

---

isomer,energy
Cc1ocnc1CCl,0
CC1OC=N/C1=C\Cl,14
[C-]#[N+]/C(=C\Cl)C(C)O,38
C[C@@H]1/C(=N\C=O)[C@@H]1Cl,45

---

isomer,energy
C=CN(C)[SiH2]C,0
CN1CC[SiH2]C1,12
C=CN(C)C[SiH3],33
C/C=[N+](/C)C[SiH2-],67
C=C[NH+](C)C[SiH2-],81